Calculated reactions (electronic energies, gas phase; closed-shell steps only)

Reactant: CC(Br)([SiH2]S)/C(Cl)=C/CS
Product: C[C@H](/C(Cl)=C/CS)[Si@H](S)Br
Barrier: 38.1 ± 0.7 kcal/mol

Reactant: CC(Br)([SiH2]S)/C(Cl)=C/CS
Product: Br.C/C([SiH2]S)=C(Cl)\C=C\S
Barrier: 51.5 ± 0.7 kcal/mol

Reactant: CC(Br)([SiH2]S)/C(Cl)=C/CS
Product: C[C@]1(Br)[SiH2]S[C@H](CS)[C@H]1Cl
Barrier: 55.9 ± 0.7 kcal/mol

Reactant: CC(Br)([SiH2]S)/C(Cl)=C/CS
Product: C[C@]1(Br)[SiH2]S[C@@H](CS)[C@@H]1Cl
Barrier: 57.0 ± 0.8 kcal/mol

Reactant: CC(Br)([SiH2]S)/C(Cl)=C/CS
Product: C[C@](Br)([SiH2]S)[C@H](Cl)[C@H]1CS1
Barrier: 61.6 ± 0.7 kcal/mol

Reactant: COC[C@H]1N[C@H]1CF
Product: COC/C=N/CCF
Barrier: 71.0 ± 0.6 kcal/mol

Reactant: COC[C@H]1N[C@@H]1C(F)(F)F
Product: COC/C=[NH+]/[CH-]C(F)(F)F
Barrier: 46.4 ± 0.8 kcal/mol

Reactant: COC[C@H]1N[C@@H]1C(F)(F)F
Product: COC/C=N/CC(F)(F)F
Barrier: 71.9 ± 0.7 kcal/mol

Reactant: COC[C@H]1N[C@@H]1C(F)(F)F
Product: CN1[C@H](CO)[C@H]1C(F)(F)F
Barrier: 97.5 ± 0.7 kcal/mol

Reactant: COC[C@H]1N[C@@H]1C(F)(F)F
Product: C[C@]1(C(F)(F)F)N[C@@H]1CO
Barrier: 108.2 ± 0.8 kcal/mol

Reactant: C/N=C(\Cl)CCC=O
Product: C/[NH+]=C(\Cl)C/C=C\[O-]
Barrier: 39.3 ± 0.6 kcal/mol

Reactant: C/N=C(\Cl)CCC=O
Product: CN1C(Cl)=CCC1O
Barrier: 45.2 ± 0.6 kcal/mol

Reactant: C/N=C(\Cl)CCC=O
Product: CN1C(=O)CCC1Cl
Barrier: 65.1 ± 0.6 kcal/mol

Reactant: C/N=C(\Cl)CCC=O
Product: CN/C(Cl)=C/CC=O
Barrier: 70.3 ± 0.6 kcal/mol

Reactant: C/N=C(\Cl)CCC=O
Product: C/N=C(\Cl)C/C=C/O
Barrier: 70.8 ± 0.6 kcal/mol

Reactant: C/N=C(\Cl)CCC=O
Product: C/N=C(\Cl)C/C=C\O
Barrier: 75.6 ± 0.6 kcal/mol

Reactant: COC1=CC(C)SC1=O
Product: COC1=C([O-])[S+]=C(C)C1
Barrier: 56.2 ± 0.7 kcal/mol

Reactant: COC1=CC(C)SC1=O
Product: COC(=C=O)/C=C(/C)S
Barrier: 68.5 ± 0.6 kcal/mol

Reactant: S=C=C=C=N/N=C(/Cl)Br
Product: N#CC(=C=S)/N=C(/Cl)Br
Barrier: 33.9 ± 2.1 kcal/mol

Reactant: S=C=C=C=N/N=C(/Cl)Br
Product: S=C=C1N=C1/N=C(\Cl)Br
Barrier: 60.5 ± 2.2 kcal/mol

Reactant: S=C=C=C=N/N=C(/Cl)Br
Product: ClC1(Br)SC#CC2=NN21
Barrier: 69.3 ± 0.7 kcal/mol